Substitution at carbon, calculated (electronic energies, gas phase; relative to separate molecules; products in contact; closed-shell steps only)

(reaction energy, barrier; kJ/mol)
C=[N+](C)[O-].O=CCCl | C=[N+](C)OCC=O.[Cl-] | 39 ± 2 | 110 ± 2
C=[N+](C)[O-].ClCc1ccco1 | C=[N+](C)OCc1ccco1.[Cl-] | 39 ± 3 | 144 ± 3
CS.O=C[N+](=O)[O-] | CO[N+](=O)C=O.[SH-] | 182 ± 9 | 255 ± 9
CN=[N+]=[N-].O=Cc1ccc(Cl)cc1 | CN=[N+]=Nc1ccc(C=O)cc1.[Cl-] | 120 ± 4 | 255 ± 4
C=NNCCF.C[C@H]1[C@@H](Cl)N1O | C=NNCC[N+]1(O)C(C)C1Cl.[F-] | 58 ± 4 | 277 ± 4
C=[N+](C)[O-].CC(=O)NC=O | C=N[O-].CO/C(C)=[NH+]\C=O | 278 ± 9 | 344 ± 9